Computed reactions and their energies (gas phase, no zero-point energy; products apart; from a machine-learned potential, ±0.5 kcal/mol)

**N=C(C#CN)CN**
* N=C=C=C(N)CN, ΔE = -2.9 kcal/mol
* C=N.N=C=C=CN, ΔE = 24.9 kcal/mol
* NC#CC1(N)CN1, ΔE = 17.7 kcal/mol
* N=C1C=C(N)NC1, ΔE = -41.4 kcal/mol